Easiest reactions found, calculated (electronic energies, gas phase)

From C=C=C1CCOC1=C=CO
- C#CC1=C(/C=C/O)OCC1: energy change -94 ± 2 kJ/mol, barrier 154 ± 2 kJ/mol
- OC1C#COCCC#CC1: energy change 82 ± 2 kJ/mol, barrier 158 ± 2 kJ/mol
- C=C=C1CCO/C1=C/C=O: energy change -118 ± 2 kJ/mol, barrier 164 ± 2 kJ/mol
- C=CC1=C(C#CO)OCC1: energy change -40 ± 2 kJ/mol, barrier 165 ± 2 kJ/mol
- C#CC1=C(C(=C)O)CCO1: energy change -81 ± 2 kJ/mol, barrier 237 ± 2 kJ/mol
- C=CC(=C=C=CO)CC=O: energy change -33 ± 2 kJ/mol, barrier 334 ± 9 kJ/mol